Computed activation energies (gas phase, electronic energies; closed-shell steps only)

C/C=[NH+]\[BH-](C)C
  CCNB(C)C   barrier 104 ± 2 kJ/mol
  C/C=N\B(C)C.[H][H]   barrier 181 ± 2 kJ/mol
  C.C=CNBC   barrier 193 ± 2 kJ/mol
  C.CBN=CC   barrier 202 ± 2 kJ/mol
C[C@@H]1[SiH2]CN2C[C@H]12
  C[SiH2][C@@H](C)[C@H]1C=N1   barrier 317 ± 9 kJ/mol
  CC1=CCNC[SiH2]1   barrier 317 ± 2 kJ/mol